Computed barriers for different R in [R]C=CCCl with formic acid (addition) (gas phase, electronic energies; relative to separate molecules; lowest routes found; ±0.7 kcal/mol)

R = trifluoromethoxy: FC(F)(F)O/C=C/CCl.O=CO → O=COC(CCl)COC(F)(F)F

barrier, kcal/mol
C[Si](C)(C)/C=C/CCl.O=CO → C[Si](C)(C)CC(CCl)OC=O: 30.1
COC(=O)/C=C/CCl.O=CO → COC(=O)CC(CCl)OC=O: 30.3
O=CO.OB(O)/C=C/CCl → O=COC(CCl)CB(O)O: 32.5
C=CCCl.O=CO → CC(CCl)OC=O: 33.7
FC/C=C/CCl.O=CO → O=COC(CCl)CCF: 34.6
NC/C=C/CCl.O=CO → NCCC(CCl)OC=O: 35.6
N#CC/C=C/CCl.O=CO → N#CCCC(CCl)OC=O: 36.0
C/C=C/CCl.O=CO → CCC(CCl)OC=O: 36.4
O=CO.OCC/C=C/CCl → O=COC(CCl)CCCO: 37.6
CC(C)(C)/C=C/CCl.O=CO → CC(C)(C)CC(CCl)OC=O: 37.7
ClC/C=C/c1cccs1.O=CO → O=COC(CCl)Cc1cccs1: 37.8
ClC/C=C/C1CO1.O=CO → O=CO[C@@H](CCl)C[C@@H]1CO1: 38.9
FC(F)(F)O/C=C/CCl.O=CO → O=COC(CCl)COC(F)(F)F: 40.2
CC(=O)N/C=C/CCl.O=CO → CC(=O)NCC(CCl)OC=O: 43.8